Calculated reactions, lowest barriers found (electronic energies, gas phase; reactants and products apart; closed-shell steps only)

Reactions of C=C(C)C(O)(Cl)CC

| product | barrier (kcal/mol) | reaction energy (kcal/mol) |
|---|---|---|
| C=C(C)C(=O)CC.Cl | 27.6 ± 0.6 | +5.4 ± 0.6 |
| C=C(C)/C(O)=C/C.Cl | 35.3 ± 0.6 | +15.5 ± 0.6 |
| CCC1(Cl)OC1(C)C | 65.8 ± 0.6 | +8.3 ± 0.6 |
| C=C(C)/C(Cl)=C/C.O | 74.9 ± 0.6 | +13.1 ± 0.6 |

Reactions of C[C@H]1CC[C@@H](Br)CC1

| product | barrier (kcal/mol) | reaction energy (kcal/mol) |
|---|---|---|
| Br.CC1CC=CCC1 | 52.7 ± 0.6 | +22.4 ± 0.6 |
| C[C@@H]1CC[C@H](CBr)C1 | 69.6 ± 0.6 | +7.4 ± 0.6 |

Reactions of C#C[SiH2]C.C[C@@H]1[C@H](N)N1N

| product | barrier (kcal/mol) | reaction energy (kcal/mol) |
|---|---|---|
| C[SiH2]/C=C\NN1[C@H](C)[C@@H]1N | 73.1 ± 2.1 | -29.6 ± 0.7 |